Calculated reactions, lowest barriers found (gas phase, electronic energies; products apart; closed-shell steps only)

{
 "reactant": "CSC(=O)C(O)(S)CCBr",
 "reactions_kj_mol": [
  {
   "product": "CSC(=O)C(=S)CCBr.O",
   "barrier": 151,
   "reaction_energy": 54,
   "error": 3,
   "type": "loss of water"
  },
  {
   "product": "CSC(=O)C(=O)CCBr.S",
   "barrier": 203,
   "reaction_energy": 48,
   "error": 3,
   "type": "loss of hydrogen sulfide"
  },
  {
   "product": "C[SH+]C(=O)C([O-])(S)CCBr",
   "barrier": 206,
   "reaction_energy": 197,
   "error": 3,
   "type": "[1,4] hydrogen shift"
  },
  {
   "product": "CSC(=O)/C(O)=C/CBr.S",
   "barrier": 260,
   "reaction_energy": 59,
   "error": 9,
   "type": "loss of hydrogen sulfide"
  }
 ]
}

* * *

{
 "reactant": "C=C[SiH](C=C)OCCl",
 "reactions_kj_mol": [
  {
   "product": "C=C/[SiH]=C\\C.O=CCl",
   "barrier": 275,
   "reaction_energy": 248,
   "error": 2
  },
  {
   "product": "C=C[SiH]1C=CCO1.Cl",
   "barrier": 279,
   "reaction_energy": -5,
   "error": 2,
   "type": "loss of hydrogen chloride"
  },
  {
   "product": "C=C.C=C/[Si-]=[O+]/CCl",
   "barrier": 313,
   "reaction_energy": 178,
   "error": 9,
   "type": "loss of ethylene"
  },
  {
   "product": "C=C/[Si](=C/C)OCCl",
   "barrier": 325,
   "reaction_energy": 89,
   "error": 2,
   "type": "[1,3] hydrogen shift"
  },
  {
   "product": "C=C[Si@@H]1CC[C@H](Cl)O1",
   "barrier": 389,
   "reaction_energy": -91,
   "error": 2
  },
  {
   "product": "ClCO[SiH]1C=CCC1",
   "barrier": 401,
   "reaction_energy": -86,
   "error": 2
  }
 ]
}